[1,5] hydrogen shift, calculated (gas phase, no zero-point energy; closed-shell steps only; machine-learned potential)

barrier, reaction energy in kJ/mol
- C=C(C)/C(C)=C(\C)CC → C=C(CC)C(C)=C(C)C: 158 ± 2, 1 ± 2
- CC([O-])(O)CC(N)=O → CC(O)(O)CC(=N)[O-]: 10 ± 2, -21 ± 2
- CC1CC=C(Br)C(=O)C1 → CC1C=CC(Br)=C(O)C1: 355 ± 3, 31 ± 3
- C=NC1=C(C)C1 → C/N=C1C=C\1C: 251 ± 2, -8 ± 2
- C=C(C#CN)CC → CCC(C)=C=C=N: 272 ± 2, -2 ± 2
- CC([O-])(O)Cc1ccncc1 → CC(O)(O)CC1=C=C[N-]C=C1: 79 ± 3, 75 ± 3
- CC([O-])(O)CS(C)(=O)=O → C=S(=O)([O-])CC(C)(O)O: 33 ± 3, 16 ± 3
- CN(O)C(=O)C1=NC1 → CN([O-])C(=O)C1=[NH+]C1: 150 ± 2, 138 ± 9
- FC1=CC=NC1 → Fc1cc[nH]c1: 152 ± 2, -51 ± 2
- C[BH2-]/[N+](C)=C/C#N → C=[N+]([BH2-]C)C=C=N: 279 ± 2, 101 ± 2